Substituent effects on [R]COP(C)(=O)OC, computed (gas phase, electronic energies; products apart; closed-shell steps only; lowest routes found; ±3 kJ/mol)

R = carboxymethyl: COP(C)(=O)OCCC(=O)O → CO[PH](C)=O.O=CCC(=O)O

| R | barrier relative to R = H (kJ/mol) | reaction energy (kJ/mol) |
|---|---|---|
| methoxy | -46 | 98 |
| chloro | -25 | 150 |
| carboxymethyl | -8 | 178 |
| acetoxy | -8 | 159 |
| 2-furyl | -5 | 163 |
| dimethylphosphino | -3 | 176 |
| H | 0 | 192 |
| methoxymethyl | 6 | 188 |
(R = H: 401 kJ/mol)